Calculated reactions, lowest barriers found (electronic energies, gas phase; reactants and products apart; ±0.02 eV)

Cl.O=C(Cl)COC(F)(F)F
→ OC(Cl)(Cl)COC(F)(F)F: barrier 1.59 eV, reaction energy -0.03 eV  (addition)
Cl.O=C(O)CC(=O)Cl
→ O=C(Cl)CC(O)(O)Cl: barrier 1.34 eV, reaction energy +0.07 eV  (addition)
→ O=C(O)CC(O)(Cl)Cl: barrier 1.53 eV, reaction energy -0.11 eV  (addition)
→ Cl.Cl.O=C=CC(=O)O: barrier 2.59 eV, reaction energy +0.87 eV  (loss of hydrogen chloride)
Cl.Nc1ccc(CC(=O)Cl)cc1
→ NC1=C[C@@H](Cl)[C@H](CC(=O)Cl)C=C1: barrier 1.58 eV, reaction energy +0.62 eV  (addition)
→ Nc1ccc(CC(O)(Cl)Cl)cc1: barrier 1.58 eV, reaction energy 0.00 eV  (addition)
→ NC1=CC=C(CC(=O)Cl)CC1Cl: barrier 2.08 eV, reaction energy +0.53 eV  (addition)
C#CCCC(=O)Cl.Cl
→ C#CCCC(O)(Cl)Cl: barrier 1.55 eV, reaction energy +0.01 eV  (addition)
→ C=C(Cl)CCC(=O)Cl: barrier 1.64 eV, reaction energy -1.37 eV  (addition)
→ O=C(Cl)CC/C=C/Cl: barrier 2.10 eV, reaction energy -1.26 eV  (addition)
C#N.O=C(Cl)CC1CO1
→ N=CO/C(Cl)=C\C1CO1: barrier 1.81 eV, reaction energy +0.52 eV  (addition)
→ N=CO/C(Cl)=C/C1CO1: barrier 1.88 eV, reaction energy +0.50 eV  (addition)
→ N#CCC(O)CC(=O)Cl: barrier 2.63 eV, reaction energy -1.95 eV
→ N=C[C@@H](C(=O)Cl)[C@H]1CO1: barrier 3.72 eV, reaction energy -0.23 eV  (addition)
C#N.O=C(Cl)CS
→ N=CO/C(Cl)=C/S: barrier 1.79 eV, reaction energy +0.45 eV  (addition)
→ N=CSCC(=O)Cl: barrier 2.20 eV, reaction energy -0.43 eV  (addition)
→ [C-]#[N+]C(O)(Cl)CS: barrier 2.52 eV, reaction energy +0.50 eV  (addition)
C#N.O=C(Cl)CC1CCC1
→ N=CO/C(Cl)=C\C1CCC1: barrier 2.02 eV, reaction energy +0.53 eV  (addition)
→ [C-]#[N+]C(O)(Cl)CC1CCC1: barrier 2.70 eV, reaction energy +0.59 eV  (addition)
C#N.O=C(Cl)C[SiH3]
→ O=C(C[SiH3])/N=C\Cl: barrier 1.46 eV, reaction energy -0.27 eV
→ C=C(Cl)O/C=N\[SiH3]: barrier 1.51 eV, reaction energy +0.21 eV
→ N=CO/C(Cl)=C/[SiH3]: barrier 1.80 eV, reaction energy +0.55 eV  (addition)
→ C=N[SiH2]CC(=O)Cl: barrier 2.23 eV, reaction energy -0.95 eV  (addition)